[R]C1CO1 with methanethiolate: calculated barriers against R (gas phase, no zero-point energy; relative to the pair in contact; lowest routes found; from a machine-learned potential)

R = phenyl: C[S-].c1ccc(C2CO2)cc1 → CSCC([O-])c1ccccc1

barrier, kJ/mol
C[S-].FC1CO1 → CSCC([O-])F: 23 ± 2
CN(C)C1CO1.C[S-] → CSCC([O-])N(C)C: 41 ± 2
C=CCC1CO1.C[S-] → C=CCC([O-])CSC: 42 ± 2
C[S-].FC(F)C1CO1 → CSCC([O-])C(F)F: 45 ± 2
C1CO1.C[S-] → CSCC[O-]: 46 ± 2
C[S-].FCC1CO1 → CSCC([O-])CF: 46 ± 2
C1CC1C1CO1.C[S-] → CSCC([O-])C1CC1: 48 ± 2
C[S-].c1ccc(C2CO2)cc1 → CSCC([O-])c1ccccc1: 51 ± 3
C[S-].Fc1ccc(C2CO2)cc1 → CSCC([O-])c1ccc(F)cc1: 52 ± 4
C[S-].c1cc(C2CO2)ccn1 → CSCC([O-])c1ccncc1: 53 ± 3
C[S-].c1coc(C2CO2)c1 → CSCC([O-])c1ccco1: 55 ± 3
CS(=O)(=O)C1CO1.C[S-] → CSCC([O-])S(C)(=O)=O: 59 ± 3